Computed reactions, easiest found (electronic energies, gas phase; reactants and products apart; closed-shell steps only)

reaction, reaction energy, barrier (kJ/mol)
N[C@H]1C=C[C@@H](F)S1 -> N/C=C/[C@@H]1S[C@@H]1F | +64 ± 2 | 191 ± 2
N[C@H]1C=C[C@@H](F)S1 -> N=C/C=C\C(F)S | +71 ± 2 | 212 ± 2
N[C@H]1C=C[C@@H](F)S1 -> N/C=C/CC(F)=S | +39 ± 2 | 224 ± 2
N[C@H]1C=C[C@@H](F)S1 -> NC(=S)C/C=C/F | +14 ± 2 | 260 ± 2
N[C@H]1C=C[C@@H](F)S1 -> NC(=S)C/C=C\F | +4 ± 2 | 271 ± 2
N[C@H]1C=C[C@@H](F)S1 -> F[C@@H]1C[C@@H]2N[C@@H]2S1 | +62 ± 2 | 330 ± 2
C=C(O)C(Cl)(C=O)COC -> C=C=O.COC/C(Cl)=C\O | +87 ± 3 | 169 ± 3
C=C(O)C(Cl)(C=O)COC -> C=C(O)/C(C=O)=C\OC.Cl | +30 ± 3 | 213 ± 3
C=C(O)C(Cl)(C=O)COC -> C=C1O[C@H](O)[C@@]1(Cl)COC | +37 ± 3 | 239 ± 3
C=C(O)C(Cl)(C=O)COC -> C=C(O)C(Cl)COC.[C-]#[O+] | -13 ± 3 | 315 ± 3
C=C(O)C(Cl)(C=O)COC -> C=C(O)[C@]1(Cl)COC[C@@H]1O | -49 ± 3 | 335 ± 3
C=C(O)C(Cl)(C=O)COC -> C=C=O.COCC(Cl)C=O | +69 ± 3 | 421 ± 3
O=C1OCCCC1=S -> O=C1OCCC=C1S | -32 ± 2 | 232 ± 2
O=C1OCCCC1=S -> O=C=C(S)CCC=O | +68 ± 2 | 240 ± 2
O=C1OCCCC1=S -> C=COC(=O)C(=C)S | +61 ± 2 | 268 ± 3
O=C1OCCCC1=S -> C=CCC(=S)C(=O)O | +17 ± 2 | 285 ± 2
O=C1OCCCC1=S -> O=CCCC(=S)C=O | +55 ± 2 | 294 ± 2
C=CC(=C)OCl.CC(=O)B1CO1 -> CC(=O)[B-]12C[O+]1C/C(=C/CCl)O2 | -321 ± 4 | 78 ± 9
C=CC(=C)OCl.CC(=O)B1CO1 -> CC1(B2CO2)CC(OCl)=CCO1 | -116 ± 4 | 101 ± 4
C=CC(=C)OCl.CC(=O)B1CO1 -> C=C=C(CC(C)(O)B1CO1)OCl | -6 ± 4 | 145 ± 4
C=CC(=C)OCl.CC(=O)B1CO1 -> C=CC(C)(OCl)OC(=C)B1CO1 | -57 ± 4 | 152 ± 4
C=C(OC)N(CF)C(N)S -> C=C(OC)N(CF)C([NH3+])[S-] | +62 ± 3 | 117 ± 3
C=C(OC)N(CF)C(N)S -> CO/C(C)=N/CF.NC=S | -30 ± 3 | 137 ± 3
C=C(OC)N(CF)C(N)S -> C=C(OC)N(C=N)CF.S | +43 ± 3 | 153 ± 3
C=C(OC)N(CF)C(N)S -> C=C(NCF)OC.NC=S | +5 ± 3 | 166 ± 3
C=C(OC)N(CF)C(N)S -> CO/C(C)=N/CF.N=CS | +16 ± 3 | 169 ± 3
CC/C(Br)=C/N(C)C -> CCC(Br)[C]N(C)C | +108 ± 2 | 239 ± 2
CC/C(Br)=C/N(C)C -> Br.CC=C=CN(C)C | +122 ± 3 | 272 ± 2